Calculated reactions, lowest barriers found (gas phase, no zero-point energy; relative to separate molecules; products apart, ions in contact; closed-shell steps only)

**COC(C)C(=O)[SiH3]**

| product | barrier (kJ/mol) | reaction energy (kJ/mol) | kind |
|---|---|---|---|
| CC(C=O)[O+](C)[SiH2-] | 213 ± 2 | 145 ± 2 |  |
| CO[C@@H](C)[C@H]1O[SiH2]1 | 223 ± 2 | -14 ± 2 |  |
| C/C=C(\O)[SiH3].C=O | 239 ± 2 | 65 ± 2 | loss of formaldehyde |
| COC(C)C(O)=[SiH2] | 260 ± 2 | 103 ± 2 | [1,3] hydrogen shift |
| C=CC(=O)[SiH3].CO | 300 ± 2 | 75 ± 2 | loss of methanol |
| CO/C(C)=C(/O)[SiH3] | 301 ± 2 | 19 ± 2 | [1,3] hydrogen shift |
| CCOC.O=C=[SiH2] | 363 ± 2 | 115 ± 2 |  |


**C=N/C=C\S.O=C1SOC([O-])=C=[S+]1**

| product | barrier (kJ/mol) | reaction energy (kJ/mol) | kind |
|---|---|---|---|
| O=C1SOC([O-])=C(C/N=C\C=[SH+])S1 | 60 ± 9 | -130 ± 4 | addition |


**CC/C(N)=C(\N)Cl**

| product | barrier (kJ/mol) | reaction energy (kJ/mol) | kind |
|---|---|---|---|
| CCC(N)=C=[NH2+].[Cl-] | 149 ± 2 | 124 ± 2 | dissociation |
| CCC(=N)C=N.Cl | 299 ± 2 | 55 ± 2 | loss of hydrogen chloride |
| C.C=C(N)C(=N)Cl | 301 ± 2 | 69 ± 2 | loss of methane |


**CC1=C(O)C(N)(N)CBCC1**

| product | barrier (kJ/mol) | reaction energy (kJ/mol) | kind |
|---|---|---|---|
| C[C@@H]1CCBC[C@@]2(N)N[C@@]12O | 347 ± 3 | 39 ± 3 |  |